Substitution at carbon, calculated (electronic energies, gas phase; relative to the pair in contact; products in contact; closed-shell steps only; ±0.6 kcal/mol)

(reaction energy, barrier; kcal/mol)
- COCOCF.[Br-] → COCBr.[O-]CF: +32.4, 38.2
- COCOCCF.[Br-] → COC[O-].FCCBr: +35.5, 48.6
- COCOCNC(C)=O.[Br-] → CC(=N)[O-].COCOCBr: +50.6, 82.3
- C#CCCOCOC.[Cl-] → C#CCC[O-].COCCl: +39.5, 47.5
- COCOCSC.[Cl-] → COCCl.CSC[O-]: +33.3, 45.8
- COCOCc1ccc(C#N)cc1.[Cl-] → COC[O-].N#Cc1ccc(CCl)cc1: +31.4, 40.2
- COCOCC(C)C.[N-]=[N+]=[N-] → CC(C)COCN=[N+]=[N-].C[O-]: +33.6, 52.3
- COCOC.O=N[O-] → COC[O-].CON=O: +25.7, 36.5